[4+2] cycloaddition, calculated reaction energy (electronic energies, gas phase; relative to separate molecules; from a machine-learned potential, ±0.7 kcal/mol)

reaction energy in kcal/mol
C=CC(N)=O.C=P(C)(C)C | CP1(C)(C)CCC=C(N)O1 | -25
C=CC1CO1.c1ccoc1 | C1=C[C@H]2O[C@@H]1C[C@H]2[C@H]1CO1 | -12
C=CC(=C)OC.C=CC(N)=O | COC1=CCC(C(N)=O)CC1 | -44
C=C/C=C/OC.C=CCN | CO[C@H]1C=CC[C@@H](CN)C1 | -40
C=CC(=C)OC.C=Cc1ccccc1 | COC1=CCC(c2ccccc2)CC1 | -42
C#N.C=Cc1ccc(F)cc1 | C=CC1=C[C@H]2C=N[C@@H]1C=C2F | +24
C=CC=C.C=Cc1ccc(C)cc1 | C=C[C@H]1CC=C2C=CC(C)=C[C@H]2C1 | -13
C=CC(F)(F)F.Oc1ccccc1 | OC1=C[C@H]2C=C[C@@H]1[C@H](C(F)(F)F)C2 | -1
C=Cc1ccco1.O=CO | C=C[C@]12C=C[C@H](O1)[C@H](O)O2 | +20
C=C(C)/C=C/N.Cc1ncc(F)o1 | C=C(C)[C@H]1[C@H](N)[C@@]2(F)C=N[C@]1(C)O2 | -13